Calculated start, saddle point and product (gas phase, electronic energies; from a machine-learned potential, ±3 kJ/mol)

CC1COCN(O)S1 → CC1COC=NS1.O (loss of water)

Reactant (Å):
C -1.3 0.6 1.2
C -1.1 -0.4 0.0
C -0.7 0.3 -1.2
O 0.6 0.8 -1.1
C 1.6 -0.1 -1.0
N 1.6 -0.9 0.2
O 1.9 -0.0 1.3
S 0.1 -1.7 0.4
H -1.6 0.1 2.1
H -0.4 1.2 1.4
H -2.1 1.3 0.9
H -2.0 -0.9 -0.2
H -0.7 -0.4 -2.1
H -1.3 1.1 -1.5
H 2.6 0.4 -1.0
H 1.5 -0.9 -1.8
H 2.5 -0.5 1.8

Transition state (Å), 219 kJ/mol above it:
C -1.3 0.6 1.1
C -1.3 -0.5 0.0
C -0.8 0.2 -1.3
O 0.4 0.8 -1.2
C 1.5 -0.1 -1.0
N 1.3 -1.3 -0.2
O 2.5 0.0 1.2
S -0.1 -1.8 0.4
H -1.6 0.1 2.1
H -0.4 1.0 1.3
H -2.1 1.3 0.9
H -2.2 -1.0 -0.1
H -0.8 -0.6 -2.1
H -1.5 1.0 -1.6
H 2.3 0.4 -0.3
H 2.0 -0.4 -1.9
H 3.0 0.2 2.1

Product (Å), at -161 kJ/mol:
C -1.6 0.8 1.2
C -1.5 -0.3 0.2
C -1.2 0.1 -1.3
O 0.0 0.8 -1.4
C 1.1 0.2 -0.8
N 1.2 -0.8 -0.0
O 4.1 -0.7 0.2
S -0.2 -1.5 0.6
H -1.8 0.5 2.2
H -0.6 1.4 1.2
H -2.4 1.5 0.9
H -2.4 -0.9 0.2
H -1.2 -0.7 -1.9
H -2.0 0.8 -1.6
H 3.1 -0.9 0.3
H 2.0 0.7 -1.2
H 4.5 -1.1 0.9

Changing bonds at start, saddle and product (Å; atoms numbered as listed): C5–H15 1.09, 1.15, 2.59; N6–O7 1.44, 2.34, 2.91; O7–H15 2.47, 1.59, 0.97


NC(=C=O)CC1CCO1 → N=C1C[C@H]2OC[C@H]2[C@H]1O

Reactant (Å):
N -0.3 -2.7 -0.8
C -0.5 -1.3 -0.4
C -1.2 -1.1 0.6
O -1.9 -1.0 1.6
C 0.1 -0.2 -1.3
C 0.3 1.1 -0.6
C 1.2 1.1 0.7
C -0.1 1.8 1.3
O -0.9 1.5 0.1
H 0.2 -3.2 -0.1
H -1.1 -3.2 -1.0
H 1.1 -0.6 -1.7
H -0.5 -0.1 -2.2
H 0.6 1.9 -1.3
H 1.4 0.2 1.1
H 2.1 1.7 0.6
H -0.5 1.3 2.2
H 0.0 2.9 1.4

Transition state (Å), 210 kJ/mol above it:
N -0.7 -2.4 -0.6
C -0.0 -1.2 -0.3
C 0.4 -1.0 1.0
O 0.0 -1.4 2.1
C 0.3 -0.2 -1.4
C 0.4 1.1 -0.7
C 0.7 1.0 0.8
C -0.6 1.7 1.0
O -0.9 1.6 -0.4
H -1.0 -2.9 0.2
H -1.2 -2.4 -1.4
H 1.2 -0.5 -1.9
H -0.5 -0.2 -2.1
H 1.0 1.9 -1.3
H 1.3 -0.3 0.9
H 1.6 1.5 1.2
H -1.3 1.1 1.6
H -0.6 2.7 1.4

Product (Å), at -96 kJ/mol:
N -0.8 -2.2 -0.5
C -0.0 -1.1 -0.5
C 0.7 -0.7 0.8
O 0.1 -1.3 1.9
C 0.3 -0.1 -1.5
C 0.3 1.2 -0.8
C 0.6 0.8 0.7
C -0.8 1.4 0.9
O -1.0 1.6 -0.5
H -0.5 -2.0 1.6
H -1.2 -2.3 -1.4
H 1.3 -0.4 -2.0
H -0.4 -0.1 -2.4
H 0.9 1.9 -1.2
H 1.7 -1.0 0.7
H 1.4 1.3 1.3
H -1.6 0.7 1.4
H -0.8 2.3 1.5

Changing bonds at start, saddle and product (Å; atoms numbered as listed): N1–H10 1.01, 1.01, 2.11; C7–H15 1.09, 1.46, 2.14; C3–C7 3.25, 2.06, 1.53; C3–H15 2.92, 1.20, 1.10; O4–H10 3.48, 2.62, 0.97


C=C1OCCC(C)(S)C1=C=O → CC1(S)CCOC2=C1C(=O)C2 (ring closure (ring of 4))

Reactant (Å):
C -1.8 -1.7 -1.5
C -1.2 -1.0 -0.5
O -1.2 -1.5 0.8
C 0.0 -1.2 1.5
C 0.4 0.2 1.6
C 0.5 0.8 0.2
C 1.8 0.3 -0.5
S 0.6 2.6 0.4
C -0.7 0.4 -0.6
C -1.4 1.3 -1.3
O -2.0 2.0 -1.9
H -1.8 -1.2 -2.4
H -2.2 -2.6 -1.3
H 0.8 -1.8 1.1
H -0.2 -1.6 2.5
H 1.3 0.3 2.2
H -0.4 0.8 2.1
H 1.7 -0.8 -0.7
H 1.9 0.8 -1.4
H 2.7 0.5 0.1
H 1.0 2.9 -0.8

Transition state (Å), 90 kJ/mol above it:
C -2.1 -1.2 -1.4
C -1.2 -1.0 -0.4
O -1.0 -1.7 0.7
C 0.1 -1.3 1.5
C 0.4 0.2 1.6
C 0.6 0.8 0.2
C 2.0 0.4 -0.4
S 0.6 2.6 0.4
C -0.5 0.3 -0.6
C -1.5 0.9 -1.4
O -2.1 1.8 -1.9
H -1.7 -1.3 -2.4
H -3.0 -1.8 -1.2
H 1.0 -1.9 1.1
H -0.1 -1.7 2.5
H 1.3 0.3 2.2
H -0.4 0.7 2.0
H 2.0 -0.7 -0.6
H 2.1 0.8 -1.4
H 2.8 0.7 0.2
H 0.7 2.9 -0.9

Product (Å), at -28 kJ/mol:
C -2.2 -0.8 -1.4
C -1.2 -0.9 -0.3
O -1.0 -1.8 0.7
C 0.2 -1.5 1.4
C 0.5 -0.0 1.6
C 0.6 0.8 0.3
C 2.0 0.6 -0.4
S 0.3 2.5 0.6
C -0.5 0.2 -0.6
C -1.4 0.5 -1.7
O -1.5 1.3 -2.6
H -2.1 -1.6 -2.2
H -3.2 -0.7 -1.1
H 1.0 -2.0 0.8
H 0.2 -2.0 2.4
H 1.4 0.1 2.2
H -0.4 0.4 2.2
H 2.2 -0.5 -0.5
H 2.0 1.1 -1.3
H 2.7 1.0 0.3
H 0.1 2.9 -0.6

Changing bonds at start, saddle and product (Å; atoms numbered as listed): C1–C10 2.97, 2.18, 1.57